Calculated reaction energies (gas phase, no zero-point energy; products apart; closed-shell steps only; machine-learned potential)

CC(C)OC(C)Cl
1. C=COC(C)C.Cl; energy change +21.5 ± 0.5 kcal/mol
2. CC(C)Cl.CC=O; energy change +9.3 ± 0.5 kcal/mol
3. C=CC.CC(O)Cl; energy change +19.5 ± 0.5 kcal/mol
4. CC(C)OCCCl; energy change +7.2 ± 0.5 kcal/mol
5. C.C=CC.O=CCl; energy change +29.9 ± 0.5 kcal/mol

---

O=CSC1CNSC1
1. O[C@@H]1S[C@H]2CSN1C2; energy change -1.1 ± 0.6 kcal/mol
2. C1=CSNC1.OC=S; energy change +25.7 ± 0.6 kcal/mol
3. C1=CNSC1.OC=S; energy change +25.8 ± 0.6 kcal/mol
4. NCC(C=S)SC=O; energy change +7.7 ± 0.6 kcal/mol
5. C1=CNSC1.O=CS; energy change +24.9 ± 0.6 kcal/mol
6. CC(CN=S)SC=O; energy change +28.9 ± 2.1 kcal/mol
7. O=CN1CC(S)CS1; energy change -4.2 ± 0.6 kcal/mol
8. O[C@@H]1S[C@@H]2CNS[C@H]12; energy change +3.4 ± 0.6 kcal/mol
9. C=NSCCSC=O; energy change +11.5 ± 0.6 kcal/mol

---

CC[C@@H](C(C)=N)[C@@H](C)F
1. C/C=C(\CC)C(C)=N.F; energy change +11.7 ± 0.7 kcal/mol
2. C/C(N)=C\C(C)F.C=C; energy change +29.8 ± 0.6 kcal/mol
3. CC/C(=C(\C)N)C(C)F; energy change +3.7 ± 0.6 kcal/mol
4. CC#N.CCCC(C)F; energy change +5.3 ± 0.6 kcal/mol

---

O[C@@]12CC[C@@H]1SCN2
1. C=N[C@]1(O)CC[C@@H]1S; energy change +15.0 ± 0.6 kcal/mol
2. O=C1CCCSCN1; energy change -25.2 ± 0.6 kcal/mol
3. C1N=C2CCC2S1.O; energy change +18.8 ± 0.6 kcal/mol
4. OC1(NCS)C=CC1; energy change +26.8 ± 0.6 kcal/mol
5. CCC1SCN=C1O; energy change -18.0 ± 0.6 kcal/mol

---

COC1=NCCC12CCCC2
1. CCCCC1=C(OC)N=CC1; energy change +21.1 ± 0.8 kcal/mol
2. COC1=[NH+][CH-]CC12CCCC2; energy change +52.5 ± 0.8 kcal/mol
3. C=C/N=C(/OC)C1CCCC1; energy change +18.3 ± 0.8 kcal/mol

---

CNCP(C)ON
1. CNCP(C)[NH2+][O-]; energy change +23.0 ± 0.5 kcal/mol

---

BC(C)(C)C(OCC)PC
1. BC[C@@H](C)[C@H](OCC)PC; energy change -3.2 ± 0.7 kcal/mol
2. CB[C@@H](C)[C@@H](OCC)PC; energy change -14.5 ± 0.7 kcal/mol
3. BC(C)(C)/C=P/C.CCO; energy change +17.4 ± 0.7 kcal/mol
4. BC(C)(C)C(O)PC.C=C; energy change +18.0 ± 0.7 kcal/mol

---

C/N=C(\F)CCN
1. C/N=C1/CCN1.F; energy change +20.9 ± 0.5 kcal/mol
2. C=C(F)NC.C=N; energy change +33.4 ± 0.5 kcal/mol
3. CN/C(F)=C\CN; energy change +11.4 ± 0.5 kcal/mol
4. CNC1(F)CCN1; energy change +11.9 ± 0.5 kcal/mol
5. C/N=C(/C)F.C=N; energy change +24.2 ± 0.5 kcal/mol
6. CF.N#CCCN; energy change +12.0 ± 0.5 kcal/mol

---

C=C(F)C1=CC1
1. CC(F)=C1C=C1; energy change +9.0 ± 0.4 kcal/mol
2. C#CC1=CC1.F; energy change +27.7 ± 0.4 kcal/mol

---

CNC1CN(CO)C1
1. C=O.CNC1CNC1; energy change +20.9 ± 0.6 kcal/mol
2. C/N=C/CN(C)CO; energy change -8.5 ± 0.6 kcal/mol
3. C=CNC.C=NCO; energy change +11.1 ± 0.6 kcal/mol
4. C[NH2+]C1[CH-]N(CO)C1; energy change +75.6 ± 0.6 kcal/mol

---

CPN1C[SiH2]N=C1O
1. CPN1C[SiH2]NC1=O; energy change -16.7 ± 0.6 kcal/mol
2. CPNC[SiH2]N=C=O; energy change -7.2 ± 0.6 kcal/mol
3. C=P.OC1=NC[SiH2]N1; energy change +33.2 ± 0.6 kcal/mol
4. C=P.OC1=N[SiH2]CN1; energy change +32.8 ± 0.6 kcal/mol
5. CP.OC1=NC[SiH]=N1; energy change +56.0 ± 0.6 kcal/mol
6. CP1N2C[SiH2]NC21O; energy change +23.4 ± 0.6 kcal/mol
7. C/P=N\C[SiH2]/N=C/O; energy change +21.3 ± 0.6 kcal/mol

---

C[C@@]12CC[C@@H](C1)N(N)S2
1. C[C@@]1(S)CC[C@H](N=N)C1; energy change +0.1 ± 0.6 kcal/mol
2. C[C@@]12CC[C@@H](C1)[NH2+][N-]S2; energy change +26.0 ± 0.6 kcal/mol
3. CC1(S)CC/C(=N/N)C1; energy change -8.2 ± 0.6 kcal/mol
4. CC1(SN=N)CCCC1; energy change +3.4 ± 0.6 kcal/mol